Lowest calculated barriers found (electronic energies, gas phase; relative to separate molecules; products apart, ions in contact; closed-shell steps only; from a machine-learned potential)

**CS[C@@](C)(CN)[C@@H](CO)CF**

| product | barrier (kcal/mol) | reaction energy (kcal/mol) | kind |
|---|---|---|---|
| C=C(CO)C(C)(CN)SC.F | 60.2 ± 0.8 | 5.7 ± 0.8 | loss of hydrogen fluoride |
| C=C(CN)C(CO)CF.CS | 66.5 ± 2.2 | 20.9 ± 0.8 | loss of methanethiol |

**C=C(C=O)C(N)N**

| product | barrier (kcal/mol) | reaction energy (kcal/mol) | kind |
|---|---|---|---|
| C=C=CO.N=CN | 49.4 ± 0.5 | 37.0 ± 0.5 |  |
| C=C(C=N)C=O.N | 54.5 ± 0.5 | 13.0 ± 0.5 | loss of ammonia |
| NC(N)C1=COC1 | 56.4 ± 0.5 | 28.8 ± 0.5 | ring closure (ring of 4) |
| NC(N)C1=CC1O | 78.2 ± 0.5 | 41.4 ± 0.5 |  |
| C[C@@]1(C=O)N[C@@H]1N | 79.5 ± 0.5 | 9.4 ± 0.5 |  |

**C[C@@]1(P)N[C@H]1N.FCS**

| product | barrier (kcal/mol) | reaction energy (kcal/mol) | kind |
|---|---|---|---|
| C[C@@H](P)N[C@@H](N)SCF | 31.3 ± 0.7 | -25.7 ± 0.6 |  |

**C#CC(O)PN.C=C(O)C1=CC1**

| product | barrier (kcal/mol) | reaction energy (kcal/mol) | kind |
|---|---|---|---|
| C=C(O)[C@@H]1C[C@H]1C=C=C(O)PN | 21.4 ± 0.9 | -54.6 ± 0.8 | addition |
| C=C(CC(=O)C1=CC1)C(O)PN | 25.5 ± 0.9 | -46.8 ± 0.8 | addition |

**C/C=C(/S)CN**

| product | barrier (kcal/mol) | reaction energy (kcal/mol) | kind |
|---|---|---|---|
| C[C@@H]1S[C@@H]1CN | 54.7 ± 2.0 | -2.6 ± 0.4 |  |
| C=CC(=S)CN.[H][H] | 76.0 ± 0.4 | 31.6 ± 0.4 | loss of hydrogen |
| CCC1(S)CN1 | 77.8 ± 0.4 | 10.2 ± 0.4 |  |
| CC#CCN.S | 80.5 ± 0.5 | 31.9 ± 0.4 | loss of hydrogen sulfide |

**COC[O+](C)COC**

| product | barrier (kcal/mol) | reaction energy (kcal/mol) | kind |
|---|---|---|---|
| C=O.COC[O+](C)C | 57.1 ± 0.3 | 1.3 ± 0.3 | loss of formaldehyde |
| C.C=O.C=[O+]COC | 70.4 ± 0.3 | 11.5 ± 0.3 |  |
| C/C=[O+]\C.COCO | 96.0 ± 0.4 | -14.1 ± 0.3 |  |

**CN1C(=O)C(Cl)(CF)C1=O**

| product | barrier (kcal/mol) | reaction energy (kcal/mol) | kind |
|---|---|---|---|
| CN=C=O.O=C=C(Cl)CF | 56.5 ± 0.7 | 34.2 ± 0.7 | retro-[2+2] cycloaddition |
| C=C(Cl)C(=O)N(C)C(=O)F | 64.2 ± 0.7 | -4.8 ± 0.7 |  |
| CN1C(=O)C(F)(CCl)C1=O | 66.0 ± 0.7 | -1.8 ± 0.7 |  |
| C/N=C1\OC1(Cl)CF.[C-]#[O+] | 76.0 ± 0.7 | 49.7 ± 0.7 | loss of carbon monoxide |

**O=C1NCNC1=O**

| product | barrier (kcal/mol) | reaction energy (kcal/mol) | kind |
|---|---|---|---|
| O=C1NCN=C1O | 51.9 ± 0.5 | 5.0 ± 0.5 | [1,3] hydrogen shift |
| O=C1[NH2+]CN=C1[O-] | 81.7 ± 0.5 | 49.8 ± 0.5 | hydrogen shift |
| N=CNC(=O)C=O | 92.9 ± 0.5 | 18.9 ± 0.5 |  |
| O=C1N=CNC1=O.[H][H] | 100.4 ± 0.6 | 36.8 ± 0.5 | loss of hydrogen |